Loss of isocyanic acid, calculated (gas phase, electronic energies; products apart, ions in contact; closed-shell steps only; from a machine-learned potential, ±0.6 kcal/mol)

(barrier, reaction energy; kcal/mol)
CC(C)(CO)C(=[NH2+])O | CC(C)C[OH2+].N=C=O | 98.5 | +31.9
N/C=N/CC(N)=O | C=NCN.N=C=O | 79.2 | +31.3
NC(=O)C/N=C/CO | C=NCCO.N=C=O | 69.6 | +21.2
NC(=O)C1C=COC=C1 | C1=CCOC=C1.N=C=O | 68.2 | +19.4
NC(=O)CCCCOP(=O)(O)O | CCCCOP(=O)(O)O.N=C=O | 92.4 | +20.7
NC(=O)C1C=COC=C1 | C1=COC=CC1.N=C=O | 86.6 | +17.2
CC(=O)/C=N\CC(N)=O | C=[NH+]/C=C(/C)[O-].N=C=O | 47.6 | +26.9
CC(=O)/C=N\CC(N)=O | C=NCC(C)=O.N=C=O | 60.4 | +16.1
[N-]=[N+]=NC(=O)CCCCC(N)=O | CCCCC(=O)N=[N+]=[N-].N=C=O | 86.4 | +16.1
NC(=O)C/N=C/Cc1ccccc1 | C=NCCc1ccccc1.N=C=O | 69.7 | +21.4